Substituent effects on [R]C1=NOCC1, computed (gas phase, no zero-point energy; closed-shell steps only; lowest routes found; from a machine-learned potential, ±0.6 kcal/mol)

R = cyclobutyl: C1CC(C2=NOCC2)C1 → C1CC([C@@]23C[C@@H]2ON3)C1

barrier, reaction energy (kcal/mol)
R = allyl, 97.8, 49.1
R = trifluoromethyl, 96.4, 45.1
R = fluoromethyl, 97.1, 48.2
R = methyl, 97.7, 49.0
R = carboxymethyl, 99.2, 48.2
R = tert-butyl, 97.6, 47.8
R = isopropyl, 97.4, 48.2
R = cyanomethyl, 97.9, 47.6
R = cyclobutyl, 98.5, 48.5
R = 2-hydroxyethyl, 97.7, 50.0